Calculated reactions, lowest barriers found (gas phase, no zero-point energy; reactants and products apart; closed-shell steps only; from a machine-learned potential)

**FC[C@H]1O[C@H]1S**

| product | barrier (kcal/mol) | reaction energy (kcal/mol) |
|---|---|---|
| OC(C=S)CF | 38 ± 1 | -16 ± 1 |
| O=C(S)CCF | 64 ± 2 | -34 ± 1 |

**C=CC[C@H]1O[C@@H]1C(F)F**

| product | barrier (kcal/mol) | reaction energy (kcal/mol) |
|---|---|---|
| C=C/C=C/C(O)C(F)F | 59 ± 1 | -14 ± 1 |
| C=CCCC(=O)C(F)F | 63 ± 2 | -21 ± 1 |

**C=CC(C)/C(F)=C/Br**

| product | barrier (kcal/mol) | reaction energy (kcal/mol) |
|---|---|---|
| C[C@H]1[C@@H]2C[C@H](Br)[C@]12F | 54 ± 1 | 8 ± 1 |
| C=C/C(C)=C(/F)CBr | 75 ± 1 | -7 ± 1 |

**COCC1CO1.NN**

| product | barrier (kcal/mol) | reaction energy (kcal/mol) |
|---|---|---|
| COCC(CO)NN | 44 ± 1 | -35 ± 1 |
| COCC(O)CNN | 46 ± 1 | -35 ± 1 |

**C=C(CC(C)=O)C(=C)OC**

| product | barrier (kcal/mol) | reaction energy (kcal/mol) |
|---|---|---|
| C=[O+][C-](C)C(=C)CC(C)=O | 59 ± 1 | 39 ± 1 |
| C=C=C(C)CC(C)=O.C=O | 66 ± 1 | 26 ± 1 |
| C=C(OC)/C(C)=C/C(C)=O | 70 ± 1 | -3 ± 1 |
| C=C(O)CC(=C)C(=C)OC | 70 ± 1 | 11 ± 1 |

**C=C(F)C1(Cl)CC1**

| product | barrier (kcal/mol) | reaction energy (kcal/mol) |
|---|---|---|
| FC1=C(Cl)CCC1 | 52 ± 2 | -23 ± 1 |
| C=C(F)C(=C)CCl | 58 ± 2 | -10 ± 1 |
| C=C(F)/C(Cl)=C\C | 62 ± 1 | -8 ± 1 |
| FC(CCl)=C1CC1 | 63 ± 2 | 10 ± 1 |
| C=CC(Cl)C(=C)F | 64 ± 1 | -5 ± 1 |
| C=C(F)C1=CC1.Cl | 70 ± 1 | 38 ± 1 |
| FC1(Cl)CC12CC2 | 72 ± 2 | 16 ± 1 |
| C#CC1(Cl)CC1.F | 76 ± 1 | 28 ± 1 |
| C=C=C(Cl)CCF | 81 ± 1 | 7 ± 1 |

**N#C[C@](F)(Cl)[C@@H]1CO1**

| product | barrier (kcal/mol) | reaction energy (kcal/mol) |
|---|---|---|
| CC(=O)C(F)(Cl)C#N | 62 ± 2 | -24 ± 1 |
| N#C[C@@]1(F)O[C@H]1CCl | 65 ± 1 | -7 ± 1 |
| N#C/C(F)=C\OCCl | 73 ± 2 | -7 ± 1 |
| N#C[C@@]1(F)CO[C@@H]1Cl | 77 ± 1 | -6 ± 1 |
| N#C[C@@H]1CO[C@@]1(F)Cl | 89 ± 1 | -18 ± 1 |

**C1CO1.N**

| product | barrier (kcal/mol) | reaction energy (kcal/mol) |
|---|---|---|
| NCCO | 53 ± 1 | -30 ± 1 |

**CC(C)(S)C(N)C=O**

| product | barrier (kcal/mol) | reaction energy (kcal/mol) |
|---|---|---|
| CC(C)=S.N/C=C\O | 39 ± 1 | 25 ± 1 |
| CC(C)=S.N/C=C/O | 42 ± 1 | 30 ± 1 |
| CC(C)(S)[C@H]1N[C@@H]1O | 63 ± 1 | 19 ± 1 |
| CC(C)=S.NCC=O | 64 ± 2 | 21 ± 1 |
| C=C(C)C(N)C=O.S | 67 ± 1 | 22 ± 1 |
| CC(C)(S)/C(N)=C\O | 74 ± 1 | 10 ± 1 |
| C=O.CC(C)(S)C=N | 85 ± 1 | 25 ± 1 |
| C[C@]1(S)C[C@@H](O)[C@@H]1N | 90 ± 1 | 11 ± 1 |
| C.CC(=S)C(N)C=O | 92 ± 2 | 17 ± 1 |

**CN1NCC1N**

| product | barrier (kcal/mol) | reaction energy (kcal/mol) |
|---|---|---|
| C[N-]NCC=[NH2+] | 48 ± 2 | 29 ± 1 |
| CNNCC=N | 53 ± 1 | -2 ± 1 |
| CN1C=CN1.N | 76 ± 1 | 23 ± 1 |
| C[NH+]1N[CH-]C1N | 79 ± 1 | 64 ± 1 |

**C=C(C)C1=CPC1**

| product | barrier (kcal/mol) | reaction energy (kcal/mol) |
|---|---|---|
| C=C(C)C(=C)C=P | 28 ± 1 | 6 ± 1 |
| C=C(C)C12CP1C2 | 46 ± 2 | 1 ± 1 |
| CC1=C2CPC2C1 | 55 ± 1 | 26 ± 1 |
| CC(C)=C1C=PC1 | 56 ± 1 | -4 ± 1 |

**CC/C(=C(\C)F)C1CS1**

| product | barrier (kcal/mol) | reaction energy (kcal/mol) |
|---|---|---|
| CC/C(CC=S)=C(\C)F | 50 ± 1 | 2 ± 1 |
| C=C(S)/C(CC)=C(/C)F | 64 ± 2 | 3 ± 1 |
| C=C=C(CC)C1CS1.F | 72 ± 1 | 28 ± 1 |
| C/C(F)=C1\CCC1CS | 80 ± 1 | 8 ± 1 |